[R]CC(=O)SC ([1,3] shift of a group): calculated barriers for 26 substituents R (gas phase, electronic energies; closed-shell steps only; lowest routes found; machine-learned potential, ±2 kJ/mol)

R = dimethylamino: CSC(=O)CN(C)C → COC(=S)CN(C)C

| R | barrier (kJ/mol) | reaction energy (kJ/mol) |
|---|---|---|
| difluoromethyl | 267 | 57 |
| trifluoromethyl | 267 | 55 |
| formyl | 267 | 57 |
| hydroxy | 267 | 53 |
| silyl | 267 | 57 |
| cyclobutyl | 268 | 57 |
| cyano | 268 | 57 |
| methoxycarbonyl | 268 | 55 |
| H | 268 | 57 |
| methyl | 268 | 58 |
| bromo | 268 | 55 |
| fluoro | 269 | 61 |
| isopropyl | 269 | 58 |
| tert-butyl | 269 | 59 |
| methoxymethyl | 269 | 58 |
| cyclopropyl | 269 | 57 |
| methylsulfinyl | 269 | 57 |
| mercapto | 269 | 55 |
| methylsulfonyl | 269 | 56 |
| fluoromethyl | 270 | 58 |
| carboxy | 270 | 58 |
| chloro | 271 | 59 |
| methylthio | 271 | 56 |
| carboxymethyl | 272 | 62 |
| aminomethyl | 274 | 58 |
| dimethylamino | 276 | 64 |